Computed reactions and their energies (gas phase, electronic energies; reactants and products apart; from a machine-learned potential)

C=[N+](C)[O-].OCCC1CS1
* C=CCCO.C=[N+](C)O[S-], ΔE 44.0 ± 0.7 kcal/mol
* CN1CSCC(CCO)O1, ΔE -27.5 ± 0.7 kcal/mol
* CN1CSC(CCO)CO1, ΔE -27.9 ± 0.7 kcal/mol
* CN(O)C[C@H]1S[C@@H]1CCO, ΔE -21.1 ± 0.7 kcal/mol  (addition)
C=[N+](C)[O-].c1cc(C2CS2)ccn1
* CN(O)Cc1cc(C2CS2)ccn1, ΔE -23.9 ± 0.9 kcal/mol  (addition)
* C=NC.O=S1CC1c1ccncc1, ΔE -14.4 ± 0.9 kcal/mol  (substitution at oxygen)
C=[N+](C)[O-].FCC1CS1
* CN1CSC(CF)CO1, ΔE -28.1 ± 0.6 kcal/mol
C#CC1CS1.C=[N+](C)[O-]
* CN1CC=C(C2CS2)O1, ΔE -48.1 ± 0.6 kcal/mol  ([3+2] cycloaddition)
* CN1CSCC=C=CO1, ΔE -23.4 ± 0.6 kcal/mol
* C#CC1(CN(C)O)CS1, ΔE -21.3 ± 0.6 kcal/mol  (addition)
* C#CC1CON(C)CS1, ΔE -28.7 ± 0.7 kcal/mol
* C#CC1CS1=O.C=NC, ΔE -15.4 ± 0.6 kcal/mol  (substitution at oxygen)
C=[N+](C)[O-].CC(=O)C1CS1
* CC(=O)C([S-])CC[N+](C)=O, ΔE 6.3 ± 2.1 kcal/mol
* CN1CO[C@]2(C)S[C@@H]2CO1, ΔE -10.4 ± 0.8 kcal/mol
* C=CC(C)=O.C=[N+](C)S[O-], ΔE -9.5 ± 0.7 kcal/mol
C=[N+](C)[O-].FC(F)(F)C1CS1
* CN(O)CC1(C(F)(F)F)CS1, ΔE -22.5 ± 0.8 kcal/mol  (addition)
* CN1CSC(C(F)(F)F)CO1, ΔE -28.9 ± 0.8 kcal/mol
* C=NC.O=S1CC1C(F)(F)F, ΔE -13.2 ± 0.8 kcal/mol  (substitution at oxygen)
* C=C(SCN(C)O)C(F)(F)F, ΔE -15.0 ± 0.8 kcal/mol
C=[N+](C)[O-].COC1CS1
* COC1CSCN(C)O1, ΔE -32.2 ± 0.6 kcal/mol
* COC1CON(C)CS1, ΔE -26.8 ± 0.7 kcal/mol
* CO[C@H]1S[C@H]1CN(C)O, ΔE -21.7 ± 0.6 kcal/mol  (addition)
C=[N+](C)[O-].c1ccc(C2CS2)cc1
* CN1C[C@H]2C=C([C@@H]3CS3)C=C[C@H]2O1, ΔE 3.4 ± 1.0 kcal/mol  ([3+2] cycloaddition)